Lowest calculated barriers found (electronic energies, gas phase; relative to the pair in contact; products in contact; machine-learned potential)

Start: O=C=CCF.[Br-]

| product | barrier (kcal/mol) | reaction energy (kcal/mol) |
|---|---|---|
| [O-]/C(F)=C/CBr | 28.4 ± 0.4 | +6.7 ± 0.5 |
| F.[O-]C#CCBr | 33.7 ± 0.4 | +15.9 ± 0.5 |
| OC#CCF.[Br-] | 38.0 ± 0.4 | +16.8 ± 0.4 |
| C#C[O-].FCBr | 57.5 ± 0.4 | +47.9 ± 0.5 |

Start: O=C=Cc1ccc(C(F)(F)F)cc1.[Br-]

| product | barrier (kcal/mol) | reaction energy (kcal/mol) |
|---|---|---|
| [O-]/C(Br)=C/c1ccc(C(F)(F)F)cc1 | 1.3 ± 1.0 | -1.8 ± 1.0 |

Start: CC#CC=C=O.[Br-]

| product | barrier (kcal/mol) | reaction energy (kcal/mol) |
|---|---|---|
| CC#CC#CO.[Br-] | 29.3 ± 0.5 | +11.7 ± 0.5 |
| CC#C/C([O-])=C/Br | 62.4 ± 0.5 | +24.2 ± 0.6 |
| C=C/[C-]=C\C(=O)Br | 76.0 ± 0.5 | +22.3 ± 0.6 |
| C#C[O-].CC#CBr | 76.2 ± 0.8 | +60.2 ± 0.7 |

Start: N#CCC=C=O.[Br-]

| product | barrier (kcal/mol) | reaction energy (kcal/mol) |
|---|---|---|
| C=CC(=O)Br.[C-]#N | 34.9 ± 0.6 | +30.7 ± 0.6 |

Start: O=C=CCCl.[Br-]

| product | barrier (kcal/mol) | reaction energy (kcal/mol) |
|---|---|---|
| O=C=CCBr.[Cl-] | 17.1 ± 0.4 | +5.7 ± 0.5 |
| OC#CCCl.[Br-] | 37.9 ± 0.5 | +18.7 ± 0.5 |

Start: O=C=Cc1ccco1.[Br-]

| product | barrier (kcal/mol) | reaction energy (kcal/mol) |
|---|---|---|
| [O-]/C(Br)=C\c1ccco1 | 3.4 ± 0.6 | +0.2 ± 0.7 |
| O=C=C/C([O-])=C/C=C/Br | 53.3 ± 0.6 | +31.3 ± 0.7 |